Calculated reactions and barriers (gas phase, no zero-point energy; products apart; ±0.6 kcal/mol)

reactant: C[C:2](C)(C(F)=[CH2:1])[S:3][SiH3:4]
product: C[C:2](C)=C(F)[CH3:1].[S:3]=[SiH2:4]
bonds: broken C2-S3, Si4-H5; formed C1-H5
barrier: 35.2 kcal/mol
reaction energy: 13.5 kcal/mol

reactant: C=[C:1](C(C)(C)S[SiH3:3])[F:2]
product: C=[CH:1]C(C)(C)S[SiH2:3][F:2]
bonds: broken C1-F2, Si3-H4; formed C1-H4, F2-Si3
barrier: 62.3 kcal/mol
reaction energy: -50.5 kcal/mol

reactant: CC(C)(S[SiH3])[C:2](=[CH2:1])[F:3]
product: CC(C)(S[SiH3])[C:2]#[CH:1].[FH:3]
bonds: broken C1-H4, C2-F3; formed F3-H4
barrier: 75.3 kcal/mol
reaction energy: 27.8 kcal/mol

---

reactant: COC1=C[NH:1][O:2]1
product: COC(C=[NH:1])=[O:2]
bonds: broken N1-O2
barrier: 13.8 kcal/mol
reaction energy: -78.7 kcal/mol

---

reactant: C=C[NH:1]/N=C(/CF)C(O)=[CH2:2]
product: C=C/[N:1]=N/C(CF)=C(/O)[CH3:2]
bonds: broken N1-H3; formed C2-H3
barrier: 26.9 kcal/mol
reaction energy: -5.8 kcal/mol

reactant: C=CN/N=C(/CF)C(=[CH2:1])[OH:2]
product: C=CN/N=C(/CF)C([CH3:1])=[O:2]
bonds: broken O2-H3; formed C1-H3
barrier: 52.0 kcal/mol
reaction energy: -16.3 kcal/mol

reactant: C=C(O)/C(CF)=N\[NH:2]C=[CH2:1]
product: C=C(O)/C(CF)=N\[N:2]=C\[CH3:1]
bonds: broken N2-H3; formed C1-H3
barrier: 63.4 kcal/mol
reaction energy: -10.3 kcal/mol